Easiest reactions found, calculated (electronic energies, gas phase; products apart; closed-shell steps only)

From CC#COC(CC)N(O)CC
- CC#CO.CC/C=[N+](\[O-])CC: ΔE 13 ± 1 kcal/mol; Ea = 22 ± 1 kcal/mol
- CC#CO/C(CC)=N/CC.O: ΔE -28 ± 1 kcal/mol; Ea = 65 ± 1 kcal/mol


From C#C[C@]1(F)N[C@H]1F
- C#CC(F)(F)C=N: ΔE -16 ± 1 kcal/mol; Ea = 59 ± 1 kcal/mol
- C#CC1=NC1F.F: ΔE 13 ± 1 kcal/mol; Ea = 60 ± 1 kcal/mol
- C#CC1(F)C=N1.F: ΔE 17 ± 1 kcal/mol; Ea = 63 ± 1 kcal/mol
- FC1=C=CNC1F: ΔE 7 ± 1 kcal/mol; Ea = 67 ± 1 kcal/mol
- FC1=C[C@@]12N[C@H]2F: ΔE 29 ± 1 kcal/mol; Ea = 77 ± 1 kcal/mol
- C=C1N2[C@@H](F)[C@]12F: ΔE 9 ± 1 kcal/mol; Ea = 82 ± 1 kcal/mol
- C=C=C(F)C(=N)F: ΔE -25 ± 1 kcal/mol; Ea = 86 ± 1 kcal/mol


From CCC1(OC)CCCN1O
- CCC1=[N+]([O-])CCC1.CO: ΔE 10 ± 1 kcal/mol; Ea = 31 ± 1 kcal/mol
- CCC(CCCN=O)OC: ΔE 21 ± 1 kcal/mol; Ea = 97 ± 1 kcal/mol
- C/C=C(/OC)N(O)CCC: ΔE 18 ± 1 kcal/mol; Ea = 99 ± 1 kcal/mol


From CC[C@H]1SB[C@@H](O)[C@H]1C
- CCC1=[S+][BH2-][C@@H](O)[C@H]1C: ΔE 28 ± 1 kcal/mol; Ea = 55 ± 1 kcal/mol
- CC[C@H]1SB2O[C@H]2[C@H]1C.[H][H]: ΔE 46 ± 1 kcal/mol; Ea = 56 ± 1 kcal/mol
- CCC[C@H](C)[C@H](O)[B-]#[S+]: ΔE 3 ± 1 kcal/mol; Ea = 73 ± 2 kcal/mol
- CCC(CC)SBC=O: ΔE 14 ± 1 kcal/mol; Ea = 88 ± 1 kcal/mol